Isomers, calculated energies in kJ/mol (gas phase, electronic energies; best shapes found)

C=C=N/N=C(\C)C=N  0
C=C/N=N\C(=C)C=N  43 ± 2
C=C(C=N)[N-][N+]#CC  66 ± 2
C=C=NNC1(C)C=N1  139 ± 2

CCC(C)(O)C(=O)Br  0
CCC(O)(Br)C(C)=O  1 ± 2
CC(O)CCC(=O)Br  6 ± 2
CC(=O)CCC(O)Br  11 ± 2
C[C@]1(O)CC[C@@]1(O)Br  75 ± 2

CC(C)[C@]1(C)C[C@H](C)[C@H]1C  0
C=C(C(C)C)C(C)C(C)C  1 ± 2
C=C[C@@H](C)C[C@@H](C)C(C)C  9 ± 2

CC1(C)CS1  0
C=C(C)SC  17 ± 1
C=C(C)CS  20 ± 1
CC1CSC1  20 ± 1

C[SiH](N)CCOC#N  0
C[SiH]1CCO/C1=N\N  107 ± 2
C[SiH](C#[N+][NH-])CCO  208 ± 2

O=C1CCC1(Br)CBr  0
C=C(Br)C(=C)OCBr  78 ± 2
BrCOC1=C(Br)CC1  106 ± 2

CC1=CCC(Cl)O1  0
ClC1CC=CCO1  20 ± 2
C=CC(Cl)CC=O  43 ± 2
OC/C=C\C=C/Cl  80 ± 2
OC/C=C\C=C\Cl  81 ± 2

CC1(C)CCC(F)C1  0
CCC(C)C/C=C\F  84 ± 2
CCC(C)(C)/C=C\F  86 ± 2

C=CC(C)=O  0
CC1=CCO1  111 ± 1
CC1=[O+][CH-]C1  304 ± 1

CO/C=C/CS  0
COCC1CS1  3 ± 2
C=C(S)COC  7 ± 2
COC/C=C/S  17 ± 2
C=CCSOC  52 ± 2